Easiest reactions found, calculated (gas phase, no zero-point energy; products apart; closed-shell steps only)

{"reactant": "C/C=C(\\ONC)C(N)[SiH3]", "reactions_kcal_mol": [{"product": "C=N.CCC(=O)C(N)[SiH3]", "barrier": 26.7, "reaction_energy": -30.9, "error": 0.7}, {"product": "C/C=C(\\O)C(N)[SiH3].C=N", "barrier": 56.4, "reaction_energy": -20.0, "error": 2.1}, {"product": "C[C@@H](CN)C(=O)[C@@H](N)[SiH3]", "barrier": 57.5, "reaction_energy": -53.9, "error": 0.6}]}

{"reactant": "CCC1=NN=C(C)CC1=O", "reactions_kcal_mol": [{"product": "C=C(C)/N=N\\C(=C=O)CC", "barrier": 44.9, "reaction_energy": 37.8, "error": 0.7, "type": "ring opening"}, {"product": "CCC1N=NC(C)=CC1=O", "barrier": 46.4, "reaction_energy": 6.7, "error": 0.7, "type": "[1,5] hydrogen shift"}, {"product": "CC[C@@]12N=N[C@@H](C)[C@@H]1C2=O", "barrier": 49.2, "reaction_energy": 29.2, "error": 0.7}, {"product": "CCc1nnc(C)cc1O", "barrier": 57.3, "reaction_energy": -16.3, "error": 0.7, "type": "hydrogen shift"}, {"product": "C/C=C1\\N=NC(C)CC1=O", "barrier": 71.6, "reaction_energy": 6.8, "error": 0.7, "type": "[1,5] hydrogen shift"}]}